Computed reactant, transition state and product (electronic energies, gas phase; machine-learned potential, ±0.7 kcal/mol)

COC[C@@H]1C[C@](C)(O)[C@@H]1S → COCCCC(C)(O)C=S

24
reactant, positions in Å
C 0.8 2.7 -1.5
O 0.2 1.5 -1.1
C 1.2 0.4 -1.2
C 0.8 -0.8 -0.5
C -0.7 -1.2 -0.7
C -1.1 -0.7 0.7
C -1.9 -1.6 1.6
O -1.6 0.6 0.8
C 0.5 -0.7 1.0
S 1.1 0.6 2.0
H 1.1 2.7 -2.5
H 1.6 3.0 -0.8
H -0.1 3.4 -1.4
H 2.2 0.8 -0.7
H 1.5 0.2 -2.2
H 1.5 -1.6 -0.7
H -0.9 -2.2 -0.8
H -1.3 -0.6 -1.5
H -3.0 -1.6 1.2
H -1.9 -1.2 2.6
H -1.6 -2.6 1.6
H -1.1 1.2 0.1
H 0.7 -1.7 1.5
H 2.2 0.1 2.4

24
transition state, 67.9 kcal/mol above the reactant
C 0.9 2.7 -1.4
O 0.4 1.5 -1.0
C 1.4 0.5 -1.0
C 0.8 -0.8 -0.5
C -0.6 -1.1 -0.7
C -1.1 -0.7 0.7
C -2.1 -1.6 1.4
O -1.6 0.6 0.8
C 0.3 -0.8 1.4
S 1.0 0.5 2.5
H 1.3 2.7 -2.4
H 1.7 3.0 -0.7
H 0.1 3.4 -1.3
H 2.3 0.8 -0.5
H 1.7 0.3 -2.1
H 1.5 -1.6 -0.6
H -0.8 -2.2 -0.8
H -1.1 -0.5 -1.5
H -3.1 -1.5 0.9
H -2.3 -1.2 2.5
H -1.8 -2.6 1.4
H -1.0 1.2 0.4
H 0.6 -1.8 1.6
H 1.2 -0.2 0.9

24
product, -1.1 kcal/mol relative to the reactant
C 1.1 2.9 -0.8
O 1.1 1.6 -0.2
C 1.3 0.6 -1.2
C 1.3 -0.7 -0.6
C -0.1 -1.3 -0.4
C -1.0 -0.7 0.7
C -2.3 -1.5 0.8
O -1.4 0.6 0.4
C -0.3 -0.8 2.0
S 0.1 0.4 3.0
H 0.3 3.0 -1.6
H 2.1 3.1 -1.2
H 0.9 3.6 0.0
H 2.3 0.8 -1.6
H 0.6 0.7 -2.0
H 1.8 -1.4 -1.2
H -0.0 -2.4 -0.1
H -0.7 -1.3 -1.3
H -2.8 -1.5 -0.2
H -3.0 -1.0 1.6
H -2.1 -2.5 1.1
H -0.6 1.1 0.4
H -0.1 -1.8 2.3
H 1.8 -0.7 0.4

Changing bonds at start, saddle and product (Å; atoms numbered as listed): C4–C9 1.55, 1.92, 3.06; S10–H24 1.34, 1.72, 3.34; C4–H24 3.34, 1.55, 1.09